Calculated reactions, lowest barriers found (electronic energies, gas phase; reactants and products apart; closed-shell steps only)

BC(O)=C(C)C.N#COC(N)F
→ [BH2-]=C(O)C(C)(C)N=C=[O+]C(N)F: Ea = 175 ± 4 kJ/mol; energy change +145 ± 9 kJ/mol
→ B/C(O)=C(/C)CC(=N)OC(N)F: Ea = 316 ± 4 kJ/mol; energy change -116 ± 4 kJ/mol

CC(C)(C)CC(Cl)CO
→ CC(C)(C)/C=C/CO.Cl: Ea = 214 ± 3 kJ/mol; energy change +80 ± 3 kJ/mol
→ CC(C)(C)C/C=C\O.Cl: Ea = 241 ± 3 kJ/mol; energy change +66 ± 3 kJ/mol
→ CC(C)(C)C/C=C/O.Cl: Ea = 242 ± 3 kJ/mol; energy change +65 ± 3 kJ/mol
→ CC(C)(C)CC(O)CCl: Ea = 252 ± 3 kJ/mol; energy change +3 ± 3 kJ/mol
→ C=C(Cl)CC(C)(C)C.O: Ea = 316 ± 3 kJ/mol; energy change +50 ± 3 kJ/mol
→ C=O.CC(C)(C)CCCl: Ea = 409 ± 3 kJ/mol; energy change +87 ± 3 kJ/mol
→ CC1(C)CCC(Cl)C1.O: Ea = 419 ± 9 kJ/mol; energy change -18 ± 3 kJ/mol
→ CC(C)(C)CCC(O)Cl: Ea = 468 ± 3 kJ/mol; energy change -15 ± 3 kJ/mol

C=C(O)CCOCO
→ C=C(O)CCO.C=O: Ea = 201 ± 1 kJ/mol; energy change +66 ± 1 kJ/mol
→ CC(=O)CCOCO: Ea = 248 ± 1 kJ/mol; energy change -49 ± 1 kJ/mol
→ C=CC(=C)O.OCO: Ea = 294 ± 1 kJ/mol; energy change +54 ± 1 kJ/mol
→ OC1CCOCOC1: Ea = 313 ± 1 kJ/mol; energy change -25 ± 1 kJ/mol
→ C=C=CCOCO.O: Ea = 366 ± 1 kJ/mol; energy change +128 ± 1 kJ/mol
→ C=C=O.CCOCO: Ea = 376 ± 1 kJ/mol; energy change +66 ± 1 kJ/mol

CC(Cl)CO.FB(F)F
→ CC(F)CO.FB(F)Cl: Ea = 172 ± 3 kJ/mol; energy change +85 ± 3 kJ/mol
→ F.OCC(Cl)CB(F)F: Ea = 255 ± 3 kJ/mol; energy change +136 ± 3 kJ/mol

C/N=C(/C=S)C(C)SC
→ C=[S+]C(C)/C(=C/[S-])NC: Ea = 177 ± 3 kJ/mol; energy change +109 ± 3 kJ/mol
→ C=[S+]C(C)/C(=C\[S-])NC: Ea = 202 ± 9 kJ/mol; energy change +126 ± 9 kJ/mol

CCC1(C=N)CC=C1C
→ C=C/C(C)=C(/C=N)CC: Ea = 160 ± 3 kJ/mol; energy change -40 ± 3 kJ/mol
→ C#N.CCC1=C(C)CC1: Ea = 187 ± 3 kJ/mol; energy change +38 ± 3 kJ/mol
→ CC[C@]12C=C[C@@]1(C)[C@H]2N: Ea = 310 ± 3 kJ/mol; energy change +103 ± 3 kJ/mol

O=C(CB(O)O)OO[N+](=O)[O-]
→ O=C1CO1.O=[N+]([O-])OB(O)O: Ea = 236 ± 3 kJ/mol; energy change -145 ± 3 kJ/mol
→ C=C=O.O=[N+]([O-])OOB(O)O: Ea = 266 ± 3 kJ/mol; energy change +58 ± 3 kJ/mol

OCC(Cl)CC1CC1
→ Cl.O/C=C/CC1CC1: Ea = 245 ± 2 kJ/mol; energy change +76 ± 2 kJ/mol
→ C=C(C)CC(Cl)CO: Ea = 299 ± 9 kJ/mol; energy change -32 ± 2 kJ/mol
→ C=CCCC(Cl)CO: Ea = 300 ± 9 kJ/mol; energy change -20 ± 2 kJ/mol
→ C=C(Cl)CC1CC1.O: Ea = 317 ± 2 kJ/mol; energy change +55 ± 2 kJ/mol
→ CC[C@H]1C[C@H](Cl)[C@@H]1O: Ea = 351 ± 9 kJ/mol; energy change -17 ± 2 kJ/mol

C#[N+][O-].O=C(O)CCCCl
→ OC1(CCCCl)OC=NO1: Ea = 97 ± 3 kJ/mol; energy change -100 ± 3 kJ/mol
→ O=C(CCCCl)O/N=C\O: Ea = 184 ± 3 kJ/mol; energy change -114 ± 3 kJ/mol
→ O=C(O)CCC(Cl)/C=N\O: Ea = 205 ± 3 kJ/mol; energy change -135 ± 3 kJ/mol
→ O=C(O)CCCO/N=C\Cl: Ea = 259 ± 3 kJ/mol; energy change -98 ± 3 kJ/mol

C#C/C(CN)=C(\O)F
→ C=C=C(CN)C(=O)F: Ea = 148 ± 3 kJ/mol; energy change -86 ± 2 kJ/mol
→ C#CC(=C)C(=O)F.N: Ea = 206 ± 2 kJ/mol; energy change -13 ± 2 kJ/mol
→ C#CC(=C=O)CN.F: Ea = 227 ± 2 kJ/mol; energy change +49 ± 2 kJ/mol
→ C=C=C=C(O)F.C=N: Ea = 257 ± 2 kJ/mol; energy change +158 ± 2 kJ/mol
→ OC(F)C1=C=CNC1: Ea = 396 ± 2 kJ/mol; energy change +59 ± 2 kJ/mol

Br.COC(=O)CCCl
→ COC(O)(Br)CCCl: Ea = 71 ± 2 kJ/mol; energy change +19 ± 3 kJ/mol
→ CO.O=C(Br)CCCl: Ea = 115 ± 2 kJ/mol; energy change +54 ± 3 kJ/mol
→ CCCl.COC(=O)Br: Ea = 292 ± 2 kJ/mol; energy change +27 ± 2 kJ/mol
→ Br.Cl.O=C1CCCO1: Ea = 326 ± 3 kJ/mol; energy change +5 ± 2 kJ/mol

CC(C)([C@@H](O)F)[C@H](O)[SiH3]
→ CC1(C)[C@H](F)O[SiH2][C@H]1O.[H][H]: Ea = 182 ± 3 kJ/mol; energy change -37 ± 3 kJ/mol
→ CC(C)(C=O)C(O)[SiH3].F: Ea = 195 ± 3 kJ/mol; energy change +54 ± 3 kJ/mol
→ CC(C)([C@@H](O)F)[C@@H]1O[SiH2]1.[H][H]: Ea = 245 ± 3 kJ/mol; energy change +86 ± 3 kJ/mol
→ CC(C)([C@@H](O)F)[C@H]([OH2+])[SiH2-]: Ea = 257 ± 3 kJ/mol; energy change +253 ± 3 kJ/mol
→ CC(C)(C=[SiH2])C(O)F.O: Ea = 293 ± 3 kJ/mol; energy change +103 ± 3 kJ/mol
→ CC(C)C(O)[SiH3].O=CF: Ea = 375 ± 3 kJ/mol; energy change +49 ± 3 kJ/mol
→ CC(C)C(O)F.O=C[SiH3]: Ea = 394 ± 3 kJ/mol; energy change +85 ± 3 kJ/mol